Isomers, calculated energies in kJ/mol (gas phase, no zero-point energy; best shapes found; from a machine-learned potential, ±1.3 kJ/mol)

C=C(C)C(=O)C(C)=O  0
C=C(C)C(=O)C(=C)O  19
CC(=O)C1=C(C)CO1  95